Computed reactions and their energies (gas phase, electronic energies; relative to separate molecules; from a machine-learned potential, ±0.8 kcal/mol)

{"reactant": "C=C=NC=O.O=CC/C=C/O", "reactions_kcal_mol": [{"product": "C=C1N=CO[C@H](O)[C@H]1CC=O", "reaction_energy": -46.7, "type": "[4+2] cycloaddition"}]}